Isomers by computed energy, kJ/mol (electronic energies, gas phase; best shapes found; from a machine-learned potential)

C=CC(=C=S)/C(C#N)=C/CO  0
C=CC(=C=S)C1(C#N)CCO1  50 ± 3
N#CC1(C2=CCC2=S)CCO1  50 ± 3

---

C=C(N)C=O  0
CC(=N)C=O  5 ± 2
NC1=COC1  151 ± 1
N=C1CC1O  156 ± 2
N[C]CC=O  164 ± 2
O/C=C1/CN1  172 ± 1
NC1=CC1O  175 ± 1
[CH-]=C([NH3+])C=O  259 ± 2